Loss of ethanol, calculated reaction energy (electronic energies, gas phase; products apart; closed-shell steps only; ±0.6 kcal/mol)

(reaction energy; kcal/mol)
- C=C(Cl)C(=C)OCC → C#CC(=C)Cl.CCO: 37.3
- CCOCC(F)C(=O)CC → C=C(F)C(=O)CC.CCO: 14.1
- CCO/C(O)=C(\Br)OO → CCO.O=C=C(Br)OO: 20.9
- CC[C@@H](O)[C@@H](O)[C@H](C)O → CCC(O)C=O.CCO: 16.8
- CCONCOCN → CCO.N=COCN: -31.9